Computed reactions and their energies (gas phase, no zero-point energy; products apart; ±4 kJ/mol)

product, reaction energy (kJ/mol)

Reactions of O=C(O)[C@@H]1CCC[C@H]1N[N+](=O)[O-]
O=C(O)[C@@H]1CCC[C@H]1/N=[N+](\[O-])O	+30  ([1,3] hydrogen shift)
N=C1CCCC1C(=O)O.O=NO	-2